Calculated reactions, lowest barriers found (gas phase, electronic energies; machine-learned potential, ±0.5 kcal/mol)

C[C@@]12[C@H]([C@@H]1N)[C@@H]2O

| product | barrier (kcal/mol) | reaction energy (kcal/mol) |
|---|---|---|
| C[C@H]1[C@@H](N)[C@@H]1C=O | 43.3 | -28.2 |
| C[C@@]1(C=N)C[C@@H]1O | 73.2 | -23.0 |